Lowest calculated barriers found (electronic energies, gas phase; reactants and products apart; closed-shell steps only; from a machine-learned potential)

reaction, reaction energy, barrier (kcal/mol)
CO.N=C[N+](=O)[O-]>>COC=N.O=NO,-14.1 ± 0.5,32.3 ± 0.5
CCC[C@]1(C)C[C@@H]1N>>CCC/C(C)=C(/C)N,-11.6 ± 0.6,68.2 ± 0.6
CCC[C@]1(C)C[C@@H]1N>>C=C(N)C(C)CCC,-11.1 ± 0.6,69.1 ± 0.6
CCC[C@]1(C)C[C@@H]1N>>C=C(CCC)C(C)N,-5.8 ± 0.6,79.0 ± 0.6
N=CS>>NC=S,-11.1 ± 0.2,28.7 ± 0.3
N=CS>>S.[C-]#[NH+],22.7 ± 0.2,62.9 ± 0.3
N=CS>>N=C=S.[H][H],14.0 ± 0.2,79.8 ± 0.2
C#N.N=CC(F)F>>N=CNC=C(F)F,-7.8 ± 0.5,47.6 ± 0.5
C#N.N=CC(F)F>>N=C/N=C/C(F)F,-8.7 ± 0.5,53.4 ± 0.5
C#N.N=CC(F)F>>N=C/N=C\C(F)F,-5.5 ± 0.5,55.5 ± 0.5
C=CO.COC=N>>COC(N)CC=O,-19.0 ± 0.5,19.2 ± 0.5
C=CO.COC=N>>C=COC=N.CO,5.4 ± 0.5,55.6 ± 0.5
C=CO.COC=N>>CO/C=N\C(C)O,-17.5 ± 0.5,58.0 ± 0.5
C=CO.N=Cc1cccs1>>NC(CC=O)c1cccs1,-25.1 ± 0.7,13.8 ± 0.7
C=CO.N=Cc1cccs1>>CC=O.N[C]c1cccs1,21.7 ± 0.7,34.6 ± 0.8
C=CO.N=Cc1cccs1>>O[C@H]1CNC=C2SC=C[C@@H]21,-13.4 ± 0.7,40.0 ± 0.7